Easiest reactions found, calculated (gas phase, electronic energies; relative to separate molecules; products apart, ions in contact; closed-shell steps only)

# C=C1C(=O)C(C)(Cl)CN1CC

| product | barrier (kcal/mol) | reaction energy (kcal/mol) |
|---|---|---|
| C=C.CC1=NCC(C)(Cl)C1=O | 53 ± 1 | 17 ± 1 |
| C=C1C(=O)C(C)=CN1CC.Cl | 55 ± 1 | 7 ± 1 |
| C=C1CN(CC)C(=C)C1=O.Cl | 58 ± 1 | 18 ± 1 |
| C=C.C=C1NCC(C)(Cl)C1=O | 79 ± 1 | 24 ± 1 |

# C=C(O)C(=C=O)OCC

| product | barrier (kcal/mol) | reaction energy (kcal/mol) |
|---|---|---|
| CCOC1=C(O)CC1=O | 15 ± 1 | -15 ± 1 |
| CCOC(=C=O)C(C)=O | 52 ± 1 | -17 ± 1 |
| C=C1OC(O)=C1OCC | 71 ± 1 | 17 ± 1 |

# Cn1[pH]ccc1=S.NC1=COC1S

| product | barrier (kcal/mol) | reaction energy (kcal/mol) |
|---|---|---|
| Cn1pccc1[S-].[NH2+]=C1COC1S | 22 ± 2 | 12 ± 2 |
| CN1PC[C@H](S[C@@H]2OC=C2N)C1=S | 46 ± 2 | -18 ± 1 |
| CN1PC[C@H](NC2=CO[C@@H]2S)C1=S | 53 ± 1 | -17 ± 1 |

# C=C/C(C)=C(/F)C(=C)C

| product | barrier (kcal/mol) | reaction energy (kcal/mol) |
|---|---|---|
| CC1=CCCC(C)=C1F | 29 ± 2 | -21 ± 1 |

# CSC(N)(CN)N=N

| product | barrier (kcal/mol) | reaction energy (kcal/mol) |
|---|---|---|
| CS[C-]([NH3+])CN.N#N | 19 ± 1 | -1 ± 1 |
| C=S.NC/C(N)=N/N | 32 ± 1 | 12 ± 1 |
| C=N.CS/C(N)=N/N | 39 ± 1 | 10 ± 1 |
| CSC(=N)CN.N=N | 51 ± 1 | 16 ± 1 |

# OC/C=C(\F)Br

| product | barrier (kcal/mol) | reaction energy (kcal/mol) |
|---|---|---|
| C=CC(O)(F)Br | 69 ± 1 | -13 ± 1 |
| C=C=C(F)Br.O | 75 ± 1 | 28 ± 1 |
| C=C(F)Br.C=O | 75 ± 1 | 19 ± 1 |
| BrC1=CCO1.F | 79 ± 1 | 23 ± 1 |
| F[C@H](Br)[C@@H]1CO1 | 80 ± 1 | 8 ± 1 |
| O=C/C=C(\F)Br.[H][H] | 94 ± 1 | 23 ± 1 |

# C=C(Cl)[Si](C)(C)CN

| product | barrier (kcal/mol) | reaction energy (kcal/mol) |
|---|---|---|
| C#C[Si](C)(C)CN.Cl | 62 ± 1 | 24 ± 1 |
| C=C(Cl)C[Si](C)(C)N | 73 ± 1 | -26 ± 1 |

# C1=C(C2=NC2)N1.N=CC1CC1

| product | barrier (kcal/mol) | reaction energy (kcal/mol) |
|---|---|---|
| N[C@H](C1CC1)[C@@]1(C2=NC2)C=N1 | 10 ± 1 | -55 ± 1 |
| N[C@H](C1CC1)[C@]1(C2=NC2)C=N1 | 12 ± 1 | -53 ± 1 |
| C1=NC1(NCC1CC1)C1=NC1 | 16 ± 1 | -48 ± 1 |
| C(NC1(C2=NC2)CN1)=C1CC1 | 31 ± 1 | -46 ± 1 |
| C/N=C(\N=C/C1CC1)C1=CN1 | 82 ± 1 | -43 ± 1 |